Calculated reactions, lowest barriers found (electronic energies, gas phase; products apart, ions in contact; machine-learned potential)

From C=C(C)C=C=C(C)CC
→ CC/C(C)=C1\C=C(C)C1: ΔE -0.11 ± 0.02 eV, Ea = 1.70 ± 0.02 eV  (ring closure (ring of 4))
→ C=C(C)/C=C\C(=C)CC: ΔE -0.23 ± 0.02 eV, Ea = 3.07 ± 0.02 eV  ([1,3] hydrogen shift)
→ C#CC.C#CC(C)CC: ΔE 1.90 ± 0.02 eV, Ea = 3.36 ± 0.02 eV


From C=C(S)CC(Cl)=C=C(C)Cl
→ C=C(Cl)C#CCC(=C)S.Cl: ΔE 0.78 ± 0.03 eV, Ea = 2.24 ± 0.03 eV  (loss of hydrogen chloride)
→ C#CS.C=C(Cl)/C=C(/C)Cl: ΔE 1.24 ± 0.03 eV, Ea = 2.73 ± 0.03 eV


From O=C(Cl)[C@H]1CO[C@H]1Br
→ Cl.O=C=C1COC1Br: ΔE 1.41 ± 0.02 eV, Ea = 2.15 ± 0.02 eV  (loss of hydrogen chloride)
→ C=CC(=O)Cl.O=CBr: ΔE -0.01 ± 0.02 eV, Ea = 2.34 ± 0.02 eV  (retro-[2+2] cycloaddition)
→ C=O.O=C(Cl)/C=C\Br: ΔE 0.74 ± 0.02 eV, Ea = 2.52 ± 0.02 eV  (retro-[2+2] cycloaddition)
→ O=C1CO[C@@H](Br)[C@H]1Cl: ΔE -0.39 ± 0.02 eV, Ea = 3.20 ± 0.02 eV
→ O/C(Cl)=C1/COC1Br: ΔE 0.78 ± 0.02 eV, Ea = 3.28 ± 0.02 eV  ([1,3] hydrogen shift)
→ C=C(C(=O)Cl)C(O)Br: ΔE -0.46 ± 0.02 eV, Ea = 3.42 ± 0.02 eV
→ Cl[C@H]1CO[C@H]1Br.[C-]#[O+]: ΔE 0.49 ± 0.02 eV, Ea = 3.63 ± 0.03 eV  (loss of carbon monoxide)


From C=C(SN)N(C)F
→ C/N=C(\CF)SN: ΔE -2.04 ± 0.02 eV, Ea = 1.80 ± 0.09 eV  ([1,3] shift of a group)
→ C=NC(=C)SN.F: ΔE -1.43 ± 0.02 eV, Ea = 2.01 ± 0.02 eV  (loss of hydrogen fluoride)
→ C=C(F)N(C)SN: ΔE -1.80 ± 0.02 eV, Ea = 2.04 ± 0.02 eV
→ C=C=NC.NSF: ΔE -0.72 ± 0.02 eV, Ea = 2.32 ± 0.09 eV
→ C=C=NC.[F-].[NH2+]=S: ΔE 2.27 ± 0.09 eV, Ea = 2.46 ± 0.09 eV
→ C=C(NCF)SN: ΔE -2.11 ± 0.02 eV, Ea = 2.86 ± 0.02 eV


From C/N=C(/N)N(C)C=O
→ CNC(=N)N(C)C=O: ΔE -0.12 ± 0.02 eV, Ea = 2.00 ± 0.02 eV  ([1,3] hydrogen shift)
→ C=N/C(N)=N/C.C=O: ΔE 1.68 ± 0.02 eV, Ea = 2.45 ± 0.03 eV  (loss of formaldehyde)


From C#CC(O)NC(=C)N=N
→ C#CC(O)[NH2+][C-]=C.N#N: ΔE 0.74 ± 0.03 eV, Ea = 1.85 ± 0.03 eV  (loss of nitrogen)
→ C#CC(O)NC1=NNC1: ΔE 0.25 ± 0.03 eV, Ea = 2.10 ± 0.03 eV  (ring closure (ring of 4))
→ C=C(N=N)NC1OC1=C: ΔE 0.03 ± 0.03 eV, Ea = 3.67 ± 0.03 eV